Easiest reactions found, calculated (electronic energies, gas phase; reactants and products apart; machine-learned potential)

reaction, barrier, reaction energy (kcal/mol)
FC1NCS1.NC1(CS)CN1>>C1=NCS1.F.NC1(CS)CN1,21.0 ± 0.8,+7.9 ± 0.8
N[Si]1(CF)NOCC1=S>>C=C([S-])[Si](N)(CF)[NH+]=O,37.1 ± 2.1,+28.9 ± 2.1
N[Si]1(CF)NOCC1=S>>N[Si]1(F)CC(=S)CON1,43.3 ± 2.1,-67.0 ± 0.6
N[Si]1(CF)NOCC1=S>>N[Si]1(CF)NC(=S)CO1,44.7 ± 2.1,-93.2 ± 0.6
N[Si]1(CF)NOCC1=S>>NO/C=C1/S[Si]1(N)CF,56.5 ± 0.7,+13.4 ± 0.6
N[Si]1(CF)NOCC1=S>>N[Si]1(CF)NOC=C1S,57.3 ± 0.6,-10.3 ± 0.6
N[Si]1(CF)NOCC1=S>>N[Si@]1(CF)N2OC[C@]21S,71.1 ± 0.6,+38.9 ± 0.6